[R]C1CN=NN1 ([1,2] hydrogen shift): computed barriers against R (gas phase, no zero-point energy; closed-shell steps only; lowest routes found; ±3 kJ/mol)

R = trifluoromethyl: FC(F)(F)C1CN=NN1 → FC(F)(F)C1C=[NH+][N-]N1

barrier, kJ/mol
FC(F)C1CN=NN1 → FC(F)C1C=[NH+][N-]N1: 302
O=C(O)CC1CN=NN1 → O=C(O)CC1C=[NH+][N-]N1: 300
FCC1CN=NN1 → FCC1C=[NH+][N-]N1: 303
CC(C)(C)C1CN=NN1 → CC(C)(C)C1C=[NH+][N-]N1: 300
FC1CN=NN1 → FC1C=[NH+][N-]N1: 272
FC(F)(F)C1CN=NN1 → FC(F)(F)C1C=[NH+][N-]N1: 301